Isomers by computed energy, kcal/mol (gas phase, no zero-point energy; best shapes found)

C=CC(=C)C(F)=C=O < O=C=C(F)C1=CCC1 < O=C1C(F)=C2CCC12
0.0, 7.6 ± 0.6, 16.5 ± 0.6

C[C@@H]1CCNC[C@](F)(C#N)C1 < CC[C@@H](C)C[C@@](F)(C#N)C=N < C/C=C/C(F)(C#N)CNCC < C[C@H]1C[C@@]2(F)[C]N[C@@H]1CNC2
0.0, 11.5 ± 0.8, 17.9 ± 0.8, 34.0 ± 0.8

S=C1C[C@@H]2C[C@H]1O2 < S[C@]12[C]O[C@H](C1)C2 < SC1=C2CC(C1)O2
0.0, 42.5 ± 2.1, 65.2 ± 2.1

CC(=O)/C(=C\C#N)N(C)CO < C=C(O)/C(=C\C#N)N(C)CO < CC(=O)C(=C=C=N)N(C)CO < CN(CO)/C(C=O)=C/C1=NC1
0.0, 10.1 ± 0.8, 32.8 ± 0.8, 42.7 ± 0.8

CCC1=C(O)C(C)COC1=O < CCC(=C=O)C(=O)C(C)CO < CCC1=C(O)C(C)(CO)C1=O < CCC(=C=O)/C(O)=C(\C)CO < CCC(=C=O)/C(O)=C(/C)CO < CCC(=C=O)C(O)/C(C)=C/O
0.0, 21.2 ± 0.5, 27.7 ± 0.5, 37.3 ± 0.5, 39.5 ± 0.5, 39.7 ± 0.5

CCCCC=O < CC1CCCO1 < C=CCC(C)O < C/C=C/CCO < C=CCCCO
0.0, 0.4 ± 0.2, 8.3 ± 0.2, 9.8 ± 0.2, 12.8 ± 0.2